Reactions found by calculation (electronic energies, gas phase; relative to separate molecules; ±0.4 kcal/mol)

NC[CH:1]=[C:2]=O.[SiH4:3]>>NC[CH:1]([CH:2]=O)[SiH3:3]
broken Si3–H4; formed C1–Si3, C2–H4
reaction energy -32.4 kcal/mol   barrier 28.7 kcal/mol